Calculated reactions and barriers (electronic energies, gas phase; reactants and products apart; closed-shell steps only; machine-learned potential)

reactant: CC#C[SiH2:1]Cl.[N+](#[CH:2])[O-:3]
product: CC#C[SiH:1](Cl)[O:3]N=[CH2:2]
bonds: broken Si1–H4; formed Si1–O3, H4–C2
reaction energy: -61 ± 1 kcal/mol
barrier: 20 ± 1 kcal/mol

reactant: CC#C[SiH2:1][Cl:2].[N+](#[CH:3])[O-:4]
product: CC#C[SiH2:1][O:4]/N=[CH:3]\[Cl:2]
bonds: broken Si1–Cl2; formed Si1–O4, Cl2–C3
reaction energy: -23 ± 1 kcal/mol
barrier: 28 ± 1 kcal/mol

reactant: CC#C[SiH2:1]Cl.[N+](#[CH:2])[O-:3]
product: CC#C[SiH:1](Cl)/[CH:2]=N\[OH:3]
bonds: broken Si1–H4; formed Si1–C2, H4–O3
reaction energy: -40 ± 1 kcal/mol
barrier: 28 ± 1 kcal/mol

reactant: C1SC1C([NH2:3])=[O:4].NC(N)=[C:1]=[C:2]=S
product: NC(N)=[C:1]([CH:2]=S)[O:4]C(C1CS1)=[NH:3]
bonds: broken N3–H5; formed C1–O4, C2–H5
reaction energy: -16 ± 1 kcal/mol
barrier: 43 ± 1 kcal/mol

reactant: NC(=O)C1S[CH2:3]1.N[C:1](N)=C=C=[S:2]
product: NC(=O)[C@H]1S[C@@H:3]1[C:1](N)(N)C#C[SH:2]
bonds: broken C3–H4; formed C1–C3, S2–H4
reaction energy: 1 ± 1 kcal/mol
barrier: 60 ± 1 kcal/mol

reactant: FC(F)[SiH2:1][Cl:2].O=[N+:4]([O-])[OH:3]
product: FC(F)[SiH2:1][OH:3].O=[N+:4]([O-])[Cl:2]
bonds: broken Si1–Cl2, O3–N4; formed Si1–O3, Cl2–N4
reaction energy: -1 ± 1 kcal/mol
barrier: 41 ± 1 kcal/mol

reactant: FC(F)[SiH2:1]Cl.O=[N+]([O-])[OH:2]
product: O=[N+]([O-])[O:2][SiH:1](Cl)C(F)F.[H:3][H:4]
bonds: broken Si1–H3, O2–H4; formed Si1–O2, H3–H4
reaction energy: -16 ± 1 kcal/mol
barrier: 44 ± 1 kcal/mol

reactant: FC(F)[SiH2:1]Cl.[O-][N+:3]([OH:2])=[O:4]
product: FC(F)[SiH:1](Cl)[OH:4].[O-][NH+:3]=[O:2]
bonds: broken Si1–H5, O2–H6, N3–O4; formed Si1–O4, H5–N3, O4–H6
reaction energy: -62 ± 1 kcal/mol
barrier: 47 ± 1 kcal/mol

reactant: F[CH:2](F)[SiH2:1]Cl.O[N+](=[O:3])[O-:4]
product: ON([O:3][CH:2](F)F)[O:4][SiH2:1]Cl
bonds: broken Si1–C2; formed Si1–O4, C2–O3
reaction energy: -33 ± 1 kcal/mol
barrier: 52 ± 2 kcal/mol